Hydrogen shift: 6 computed examples (electronic energies, gas phase; closed-shell steps only)

barrier, reaction energy in kcal/mol
CN1[C@@H]2C[C@H]1N(CO)C[C@H]2Cl>>CN1C2CC1[NH+](CO)C[C-]2Cl  89.1 ± 0.8  76.8 ± 0.8
CNC1NCC[Si]1(Cl)Cl>>CNC1[NH2+]C[CH-][Si]1(Cl)Cl  60.6 ± 0.6  44.2 ± 0.7
CC1(C)NCCC1S>>CC1(C)[NH2+]C[CH-]C1S  76.0 ± 0.6  65.6 ± 0.6
C=C(O)N1C=NNCC1>>C=C(O)N1C=N[NH2+]C[CH-]1  73.7 ± 0.6  58.4 ± 0.6
N/N=C/C1=COCC1>>N/N=C/C1=C[OH+]C[CH-]1  87.6 ± 0.6  78.6 ± 0.6
[O-]C1=CC[NH+]=C1Cl>>O=C1CCN=C1Cl  71.8 ± 2.1  -28.6 ± 0.5